[1,3] hydrogen shift, calculated barrier (gas phase, no zero-point energy; closed-shell steps only; machine-learned potential, ±0.6 kcal/mol)

barrier in kcal/mol
- CC(=O)[SiH](C)CCN → C=C(O)[SiH](C)CCN: 69
- C=C[C@H]1C[C@H](S)N1 → C=C[C@H]1C[C@H]([S-])[NH2+]1: 30
- CN1C(=S)[C@H]2CCC(=O)[C@H]21 → CN1C(S)=C2CCC(=O)C21: 79
- C=CN(C)C(=O)CF → C=CN(C)/C(O)=C\F: 64
- CC(=C=CO)ON → C/C(=C/C=O)ON: 44
- CCC(/C=C(/O)Cl)[SiH2]O → CCC(CC(=O)Cl)[SiH2]O: 59